Isomers by computed energy, kcal/mol (gas phase, electronic energies; best shapes found; ±0.6 kcal/mol)

NB=O < N=BO < B1NO1
0, 21, 83

CC/C(=N/C#N)C(C)F < C=CC(F)(CC)N=C=N < C/C=C(\F)C(C)N=C=N < C/C=C(/F)C(C)N=C=N < CC[C@]1(F)[C@@H](C)N1C#N < CC[C@@]1(F)N=C=N[C@@H]1C
0, 9, 11, 12, 16, 53

CCCC1CNN=C1C < C=C(CCC)/C(C)=N\N < CCC/C(C)=C(\C)N=N
0, 15, 17

O=C=C=CSCO < O=C=CC1OCS1 < OCOC#CC=S
0, 1, 23

CN(CC=O)CCC=O < CN1C=CC(OO)CC1 < CN1CC=CC(OO)C1 < CN1CC[C@H]2OO[C@H]2C1
0, 47, 53, 60

COC1(F)CSSCC1(C)C < CO[C@]1(F)[C@H](S)SCC1(C)C < COC(F)(C=S)C(C)(C)CS
0, 8, 29